Lowest calculated barriers found (electronic energies, gas phase; relative to separate molecules; products apart, ions in contact; closed-shell steps only; machine-learned potential)

reaction, barrier, reaction energy (kcal/mol)
C[N+](C)=CCOC(C)(C)C>>C.CC(C)=[O+]/C=C/N(C)C,70.7 ± 0.7,+30.4 ± 0.7
C/C=C1/CC(S)N1>>C/C=C(\N)CC=S,32.4 ± 0.5,-9.6 ± 0.5
C/C=C1/CC(S)N1>>CCC1=[NH+]C([S-])C1,35.9 ± 0.5,+17.0 ± 0.5
C/C=C1/CC(S)N1>>C/C=C(\[NH-])CC=[SH+],47.0 ± 2.1,+41.0 ± 2.1
C/C=C1/CC(S)N1>>C/C=C1/C=CN1.S,57.8 ± 0.5,+28.6 ± 0.5
C/C=C1/CC(S)N1>>C/C=C(/C)NC=S,70.9 ± 0.5,-21.6 ± 0.5
CNCC(C)=N.O=NC1NS1>>CNCC(C)(N)O/N=C1/NS1,27.1 ± 0.8,-23.6 ± 0.8